Calculated reactions, lowest barriers found (gas phase, no zero-point energy; products apart; machine-learned potential, ±0.6 kcal/mol)

C=C[C@H](C)[C@H](Cl)CCC
1. C=C/C(C)=C/CCC.Cl; energy change +14.7 kcal/mol   Ea = 53.7 kcal/mol
2. C=CC(C)/C=C/CC.Cl; energy change +20.0 kcal/mol   Ea = 56.9 kcal/mol
3. C=CC(C)/C=C\CC.Cl; energy change +21.1 kcal/mol   Ea = 59.2 kcal/mol
4. C[C@H]1CC[C@H](C)[C@H](Cl)C1; energy change -23.7 kcal/mol   Ea = 104.7 kcal/mol